Isomers by computed energy, kcal/mol (gas phase, no zero-point energy; best shapes found; from a machine-learned potential)

C=C(C=O)COC(=O)O  0.0
O=C/C(=C/C(=O)O)CO  4.3 ± 0.4
O=CC1=CC(O)(O)OC1  11.2 ± 0.4
O=CC(C=O)C=C(O)O  22.1 ± 0.4
O=C[C@H]1CO[C@]2(O)O[C@H]12  33.6 ± 0.4

---

CC1(C#CC(=O)N=O)CS1  0.0
C=C(C#CC(=O)N=O)CS  1.8 ± 2.1
C[C@]12S[C@H]1/C2=C/C(=O)N=O  12.7 ± 2.1
CC1=C=C=C(N=O)OSC1  34.4 ± 2.1

---

CCC(F)(CO)C(C)C  0.0
COC(C)(F)CC(C)C  2.0 ± 0.6
COCC(C)(F)C(C)C  9.8 ± 0.6

---

CCC1=NC[C@@H](C=O)[C@H]1C#N  0.0
CCC1=NCC(/C=C\C#N)O1  3.1 ± 0.8
C=N[C@]1(CC)OC=C[C@H]1C#N  15.4 ± 0.8
C=N/C(CC)=C(/C#N)CC=O  17.0 ± 0.8
C=N/C(=C\C)C(C#N)CC=O  20.9 ± 0.8
C=NC(CC)/C(C#N)=C\C=O  23.9 ± 0.8
C=N/C(=C\C)O/C=C\C=C=N  55.4 ± 0.8